Isomers by computed energy, kcal/mol (electronic energies, gas phase; best shapes found; ±0.7 kcal/mol)

isomer,energy
C=C[C@H](C)[C@]1(Cl)CCC1=O,0
C[C@H]1CCOC2=CC[C@]21Cl,7
C=CCCOC1=C(Cl)CC1,24
C#COCCC(C)C(=C)Cl,40